Loss of acetaldehyde: 12 computed examples (gas phase, no zero-point energy; products apart; closed-shell steps only; from a machine-learned potential)

barrier, reaction energy in kJ/mol
B/C=C(/CC)NOCC → BCC(=N)CC.CC=O: 146 ± 3, -96 ± 3
B/C(C)=C/OC(C)O → BC(C)C=O.CC=O: 161 ± 2, 63 ± 2
C#CC(C)(C)C(C)O → C=C=C(C)C.CC=O: 194 ± 1, 55 ± 1
C/C(C#N)=N\C(C)O → CC(=N)C#N.CC=O: 194 ± 2, 46 ± 2
C=COC(=N)OC(C)C → CC(C)OC#N.CC=O: 194 ± 3, 50 ± 3
CO/N=C/[C@@H](C)O[C@@H](C)O → CC=O.CO/N=C/C(C)O: 202 ± 3, 53 ± 3
B/C(C)=C/OC(C)O → B/C(C)=C/O.CC=O: 214 ± 2, 49 ± 2
C[C@@H](O)[C@@]1(Br)CN1 → BrC1CN1.CC=O: 317 ± 2, 82 ± 2
C[C@@H]1CN=C1[C@@H](C)O → CC=O.[C-]#[N+]CCC: 322 ± 2, 46 ± 2
C[C@@H](O)[C@@H](C)/C=C/S → CC/C=C/S.CC=O: 373 ± 2, 66 ± 2
CC[C@@H](CO)C[C@H](C)O → CC=O.CCC(C)CO: 375 ± 2, 56 ± 2
C#CC(C)(C)C(C)O → C#CC(C)C.CC=O: 377 ± 1, 65 ± 1